Isomers, calculated energies in kcal/mol (gas phase, electronic energies; best shapes found; machine-learned potential, ±0.6 kcal/mol)

| isomer | energy |
|---|---|
| C/C=C1/SC(=O)CC1Br | 0 |
| C[C@H]1[C@@H]2CC(=O)S[C@]12Br | 11 |
| C[C@H]1C(=O)C[C@@H]1C(=S)Br | 24 |
| C[C@H]1[C@@H]2C=C(O)S[C@]12Br | 30 |
| C[C@H]1[C@H](C=C=O)[C@@]1(S)Br | 41 |
| CC1=C(Br)C1CC(O)=S | 53 |

| isomer | energy |
|---|---|
| C1CN[SiH2]C1 | 0 |
| [SiH3]C1CCN1 | 49 |
| [SiH2-]C1CC[NH2+]1 | 88 |

| isomer | energy |
|---|---|
| NCC/C=C/c1ccccc1 | 0 |
| c1ccc(CC2CCN2)cc1 | 10 |
| C1=C[C@H]2C[C@H]3CCN3[C@@H]2C=C1 | 38 |

| isomer | energy |
|---|---|
| O=C(O)C(S)SCO | 0 |
| OC1(O)OCSC1S | 5 |
| OCSC(S)=C(O)O | 18 |
| OCSC1SC1(O)O | 22 |

| isomer | energy |
|---|---|
| CB(C)NC#N | 0 |
| CB(C)N=C=N | 8 |
| CB=NC(C)=N | 14 |

| isomer | energy |
|---|---|
| CCC(C=S)OC(=O)F | 0 |
| O=C(F)OCCCC=S | 1 |
| O=C(F)O[C@H]1CC[C@@H]1S | 2 |
| O[C@]1(F)O[C@H]2CC[C@@H]2S1 | 32 |

| isomer | energy |
|---|---|
| C#CC1(C)C=CCNC1 | 0 |
| C=C1N2CC=CC1(C)C2 | 1 |
| C#CC(C)(C=N)CC=C | 10 |
| CC1=C2C=CCN(C1)C2 | 17 |
| C#CC(C)(C=C)CN=C | 18 |
| C#CC(C)/C=C\CN=C | 20 |

| isomer | energy |
|---|---|
| NC(=S)[SiH](Cl)OCS | 0 |
| N[Si@]1(OCS)S[C@H]1Cl | 8 |
| N[Si@H]1OCS[C@]1(S)Cl | 11 |
| N[SiH](OCS)C(=S)Cl | 24 |

| isomer | energy |
|---|---|
| CCC(F)COB(F)F | 0 |
| CCC(CF)OB(F)F | 1 |
| CCC1C[O+]1[B-](F)(F)F | 8 |

| isomer | energy |
|---|---|
| C[C@](Cl)(C=C=O)[C@@H](Cl)ON | 0 |
| CC(ON)C(Cl)(Cl)C=C=O | 5 |
| NO[C@H](Cl)[C@]1(Cl)C[C@@H]1C=O | 11 |